[1,3] shift of a group, calculated (gas phase, no zero-point energy; closed-shell steps only; machine-learned potential, ±0.6 kcal/mol)

reaction energy in kcal/mol
C/C=C(/N)ON(C)C>>CC(C(N)=O)N(C)C  -58
CC(=N)C1(Cl)C(C)=C1Br>>CC(=N)C1=C(C)C1(Cl)Br  -2
NOC1=CCC12CO2>>N[C@H]1C[C@]2(CO2)C1=O  -51
C=C=C1SC1(C)Br>>C=C1S/C1=C(/C)Br  -9
C[BH2-]O/C(C)=[NH+]\C1CS1>>BOC(C)(C)NC1CS1  -13
C=C1[C@H]([C@H](C)CN)N1C>>C/N=C1\C[C@@H]1[C@H](C)CN  -5
C=C=NCCl>>C=NC(=C)Cl  -7
CC1CC=C(N(C)C)O1>>C[C@H]1C[C@H]1C(=O)N(C)C  -6
COC(=C=C=N)CF>>CC(=C=N)C(=O)CF  -33
CCSSC(=N)CC>>CCSNC(=S)CC  +9